Isomers by computed energy, kJ/mol (electronic energies, gas phase; best shapes found; from a machine-learned potential)

| isomer | energy |
|---|---|
| COC1=CC=CC1=O | 0 |
| COC1=C(O)C=C=C1 | 277 ± 8 |
| C#C/C=C(\[C]O)OC | 335 ± 9 |

| isomer | energy |
|---|---|
| S=C1CN=C(NS)CN1 | 0 |
| N=C1CNC(=S)CN1S | 1 ± 3 |
| NN1CC(=S)NCC1=S | 15 ± 3 |
| S=C1CN2NC2(S)CN1 | 117 ± 3 |
| SC1=NCC2(S)NN2C1 | 169 ± 3 |
| S=C1C[NH+]2NC2([S-])CN1 | 176 ± 3 |